Calculated reactions, lowest barriers found (electronic energies, gas phase; products apart; machine-learned potential)

From CC(=C=N)[C@H]1[C@H](O)[C@H]1F

| product | barrier (kJ/mol) | reaction energy (kJ/mol) |
|---|---|---|
| CC1=C[C@H](O)[C@@H](F)C1=N | 199 ± 9 | -182 ± 3 |
| C/C(C#N)=C\C(F)CO | 254 ± 3 | -160 ± 3 |
| C[C@@H](C#N)[C@H]1[C@H](O)[C@H]1F | 274 ± 3 | -106 ± 3 |
| C[C@]1([C@H]2[C@H](O)[C@H]2F)C=N1 | 274 ± 3 | 63 ± 3 |
| CC(=C=N)CC(F)C=O | 303 ± 3 | -84 ± 3 |

From C=C1CCC1C(F)=S

| product | barrier (kJ/mol) | reaction energy (kJ/mol) |
|---|---|---|
| C#CCC/C=C(\F)S | 199 ± 2 | 71 ± 2 |
| FC1SCC2=C1CC2 | 217 ± 2 | -9 ± 2 |
| C=C1CCC1=C=S.F | 259 ± 2 | 77 ± 2 |

From C[C@H]1CC=C=N[C@]1(Cl)CCN

| product | barrier (kJ/mol) | reaction energy (kJ/mol) |
|---|---|---|
| C[C@H]1C[C@H](C#N)[C@]1(Cl)CCN | 104 ± 9 | -160 ± 3 |
| CC1CC=C=N/C1=C\CN.Cl | 182 ± 3 | 81 ± 3 |
| C/C(CCC#N)=C(/Cl)CCN | 231 ± 3 | -175 ± 3 |
| C=C[C@@]1(Cl)N=C=CC[C@@H]1C.N | 266 ± 3 | 71 ± 3 |